Computed reactant, transition state and product (gas phase, electronic energies; machine-learned potential, ±0.5 kcal/mol)

C=CC(C=[OH+])CO → [CH2+]/C=C/C(O)CO ([1,2] shift of a group)

Reactant (Å):
C 0.321 0.216 -0.296
C 0.012 1.252 0.699
O 0.040 0.987 1.928
C 0.588 -1.134 0.300
C 1.757 -1.753 0.164
H 1.190 0.583 -0.856
H -0.249 2.263 0.388
H -0.200 1.736 2.500
H -0.236 -1.598 0.825
H 1.913 -2.737 0.578
H 2.585 -1.301 -0.365
C -0.913 0.264 -1.220
O -1.999 0.312 -0.306
H -0.887 1.153 -1.853
H -0.926 -0.628 -1.844
H -2.839 0.269 -0.769

Transition state (Å), 12 kcal/mol above it:
C 0.880 0.197 -0.038
C 0.010 1.257 0.218
O -0.754 1.207 1.345
C 0.838 -1.049 0.643
C 1.660 -2.044 0.251
H 1.565 0.322 -0.866
H 0.261 2.235 -0.173
H -1.023 2.092 1.609
H 0.171 -1.162 1.484
H 1.683 -2.992 0.770
H 2.330 -1.918 -0.589
C -1.088 0.548 -1.096
O -1.828 -0.432 -0.565
H -1.586 1.502 -1.261
H -0.540 0.206 -1.965
H -2.423 -0.084 0.109

Product (Å), at 10 kcal/mol:
C 0.802 -0.045 -0.087
C -0.117 1.082 0.001
O -0.727 1.092 1.257
C 0.940 -1.025 0.890
C 1.797 -2.057 0.641
H 1.376 -0.137 -1.004
H 0.449 1.998 -0.222
H -1.124 1.949 1.425
H 0.374 -0.950 1.806
H 1.948 -2.855 1.356
H 2.355 -2.104 -0.287
C -1.150 0.899 -1.160
O -1.773 -0.349 -1.077
H -1.849 1.733 -1.089
H -0.634 0.957 -2.117
H -2.510 -0.303 -0.463

Bond lengths, start to saddle to product (Å; atoms in order): C1–C12 1.54, 2.26, 2.42; C2–C12 2.35, 1.85, 1.56